Isomers, calculated energies in kcal/mol (electronic energies, gas phase; best shapes found)

isomer,energy
O/N=C(/Cl)OC=S,0.0
ClC1=NOSCO1,5.2 ± 0.5
ClC12OCON1S2,11.1 ± 0.5
[O-][N+]1=C(Cl)OCS1,16.8 ± 0.5
O=NC1(Cl)OCS1,19.4 ± 0.5
O=N/C(Cl)=[O+]\C[S-],47.0 ± 2.1